Calculated start, saddle point and product (electronic energies, gas phase; ±3 kJ/mol)

C=CCC(ON)C(=C)O → C[C@H]1CC(=O)[C@H](ON)C1

Reactant (Å):
C -0.5 -2.3 -1.5
C -0.7 -1.0 -1.1
C 0.4 0.1 -1.1
C 0.5 0.8 0.2
O -0.6 1.6 0.5
N -0.6 2.7 -0.4
C 0.7 -0.2 1.4
C 0.1 -0.0 2.6
O 1.5 -1.2 1.1
H 0.5 -2.6 -1.9
H -1.3 -3.0 -1.4
H -1.6 -0.7 -0.7
H 0.1 0.8 -1.9
H 1.3 -0.4 -1.5
H 1.4 1.4 0.2
H -0.5 3.5 0.2
H -1.5 2.8 -0.8
H 0.3 -0.7 3.3
H -0.5 0.9 2.8
H 1.2 -1.7 0.4

Transition state (Å), 164 kJ/mol above it:
C 0.0 -2.2 -0.6
C -0.7 -1.1 -0.6
C -0.0 0.2 -1.1
C 0.7 0.9 0.2
O 0.0 2.0 0.6
N 0.2 3.0 -0.4
C 0.6 -0.2 1.2
C -0.7 -0.5 1.7
O 1.5 -1.2 1.2
H 0.8 -2.3 -1.4
H -0.5 -3.2 -0.4
H -1.8 -1.1 -0.4
H -0.7 0.9 -1.5
H 0.7 -0.0 -1.8
H 1.7 1.1 -0.1
H 0.8 3.7 0.1
H -0.8 3.5 -0.4
H -0.9 -1.4 2.2
H -1.4 0.3 1.7
H 0.9 -2.0 0.3

Product (Å), at -112 kJ/mol:
C -0.3 -2.3 -0.7
C -0.8 -0.9 -0.3
C 0.0 0.2 -0.9
C 0.9 0.9 0.2
O 0.3 2.1 0.7
N 0.4 3.1 -0.3
C 0.8 -0.1 1.4
C -0.6 -0.7 1.3
O 1.6 -0.3 2.2
H -0.4 -2.4 -1.8
H -0.9 -3.1 -0.3
H -1.8 -0.8 -0.5
H -0.6 1.0 -1.4
H 0.7 -0.2 -1.7
H 1.9 1.1 -0.1
H 1.0 3.8 0.1
H -0.6 3.5 -0.3
H -0.6 -1.7 1.8
H -1.3 -0.0 1.7
H 0.7 -2.4 -0.5

Changing bonds at start, saddle and product (Å; atoms numbered as listed): O9–H20 0.96, 1.27, 3.47; C1–H20 2.59, 1.34, 1.09; C2–C8 3.88, 2.34, 1.54